Calculated barriers (gas phase, electronic energies; closed-shell steps only)

# CC/C(=C\CO)CN
→ C=C/C(=C\C)CN.O: barrier 288 ± 2 kJ/mol
→ CC[C@H](CN)[C@@H]1CO1: barrier 309 ± 2 kJ/mol
→ CCC1(CCO)CN1: barrier 317 ± 2 kJ/mol
→ C=C=C(CC)CN.O: barrier 335 ± 2 kJ/mol
→ C.C=C(/C=C\O)CN: barrier 342 ± 9 kJ/mol
# C[BH-](C)O[P+](O)(O)OC(=O)CC(F)(F)F
→ CB(C)OP(=O)(O)O.O=CCC(F)(F)F: barrier 39 ± 4 kJ/mol
# C[C@@]1(F)CC(=O)[C@]1(C)N
→ C=C(C)F.CC(N)=C=O: barrier 215 ± 3 kJ/mol
→ C=C(N)C(=O)CC(C)F: barrier 230 ± 9 kJ/mol
→ CC1=CC(=O)C1(C)N.F: barrier 234 ± 3 kJ/mol
→ C[C@]12N[C@@]1(O)C[C@@]2(C)F: barrier 265 ± 3 kJ/mol
→ C=C1C(=O)CC1(C)F.N: barrier 290 ± 3 kJ/mol
→ C[C@@H](N)[C@](C)(F)C=C=O: barrier 332 ± 3 kJ/mol
# CPC(O)(O)CCl
→ CPCC(=O)O.Cl: barrier 172 ± 2 kJ/mol
→ CPC(=O)CCl.O: barrier 189 ± 2 kJ/mol
→ CPC(=O)CO.Cl: barrier 233 ± 2 kJ/mol
→ C/P=C(\O)CCl.O: barrier 237 ± 2 kJ/mol
→ C=C(O)O.CPCl: barrier 286 ± 2 kJ/mol
→ CP/C(O)=C/Cl.O: barrier 294 ± 2 kJ/mol
→ CCl.CPC(=O)O: barrier 342 ± 2 kJ/mol